Easiest reactions found, calculated (gas phase, no zero-point energy; products apart)

product, barrier, reaction energy (kcal/mol)

C=C1CCN(C)C1(O)CC
C=C(CCNC)C(=O)CC	41.3 ± 0.7	4.0 ± 0.7
C=C.CC1=C(O)N(C)CC1	64.0 ± 0.7	24.5 ± 0.7  (loss of ethylene)
CC/C(O)=C(/C)C/C=N/C	75.3 ± 0.7	7.2 ± 0.7
C=CCCN(C)C(=O)CC	83.9 ± 0.7	-6.8 ± 0.7
CN1CC[C@H]2CCC[C@@]21O	104.9 ± 0.8	-5.9 ± 0.7

N#CC(F)(Cl)C1=NC1
[CH2-][N+]#CC(F)(Cl)C#N	44.8 ± 0.6	6.1 ± 0.6  (ring opening)
N#CC1(F)N=C1CCl	51.8 ± 0.6	-13.4 ± 0.6
Cl.N#C/C(F)=C1C=N/1	62.1 ± 2.1	18.6 ± 0.6  (loss of hydrogen chloride)
C#N.F/C(Cl)=C1C=N\1	82.7 ± 0.6	30.9 ± 0.6  (loss of hydrogen cyanide)

C=NC(F)(S)ON(C)CO
C=[NH+]C(F)([S-])ON(C)CO	33.3 ± 0.7	18.6 ± 0.7  ([1,3] hydrogen shift)
C=NC(F)=S.CN(O)CO	43.1 ± 0.7	15.8 ± 0.7
C=NC(O)(F)S.C=NCO	56.0 ± 0.7	-14.0 ± 0.7
C/N=C/O.C=NC(O)(F)S	56.2 ± 0.7	-28.2 ± 0.7
CN(CO)OC1(F)SN1C	66.6 ± 2.1	15.7 ± 0.7